Computed reactions, easiest found (gas phase, electronic energies; reactants and products apart; ±0.6 kcal/mol)

CBC.OCC[SiH2]Cl

| product | barrier (kcal/mol) | reaction energy (kcal/mol) | kind |
|---|---|---|---|
| C.C[BH-]1[OH+]CC[SiH]1Cl | 18.6 | -7.1 |  |